Loss of hydrogen fluoride, calculated reaction energy (gas phase, no zero-point energy; products apart; closed-shell steps only)

reaction energy in kcal/mol
NC(F)CC1C=CC=C1 → F.N/C=C/C1C=CC=C1: 18.7 ± 0.6
CCC(C)(C)C(F)(S)C(C)C → CCC(C)(C)C(S)=C(C)C.F: 14.3 ± 0.8
C=C(C)C[C@](O)(F)[C@@H](Cl)CC → C=C(C)C/C(O)=C(/Cl)CC.F: 18.2 ± 0.8
BC(O)F → B=CO.F: 37.4 ± 0.3
NCC/N=C(/O)F → F.NCCN=C=O: -3.5 ± 0.5
CCC1=C(Cl)CC(F)C1 → CCC1=C(Cl)C=CC1.F: 11.6 ± 0.6
NC(F)CC1C=CC=C1 → F.N=CCC1C=CC=C1: 17.2 ± 0.6
CCCC(C)(F)COC → C=C(CCC)COC.F: 18.0 ± 0.6
CCCC(C)(F)COC → CC/C=C(\C)COC.F: 16.5 ± 0.6
NC1(F)CNPN1 → F.N=C1CNPN1: 9.9 ± 0.5
NCC/N=C(/O)F → F.OC1=NCCN1: -4.4 ± 0.5
CN(C)C(F)(S)CC=O → CN(C)C(=S)CC=O.F: -4.2 ± 0.7
C=C1CCCC1(F)Br → C=C1CCC=C1Br.F: 9.6 ± 0.6
C[C@]1(N)CO[C@H]1CF → C=C1OCC1(C)N.F: 8.9 ± 0.6
COP(C)C(C)F → C=CP(C)OC.F: 12.5 ± 0.5
F[C@]12C[C@H]1C[C@H](Cl)O2 → Cl[C@H]1C[C@@H]2C=C2O1.F: 62.4 ± 0.6
NCC1(F)CNCCO1 → F.NCC1=CNCCO1: 18.0 ± 0.6
C=C(C)C[C@](O)(F)[C@@H](Cl)CC → C=C(C)CC(=O)C(Cl)CC.F: 11.8 ± 0.8